[1,4] hydrogen shift: 5 computed examples (electronic energies, gas phase; closed-shell steps only)

barrier, reaction energy in kcal/mol
C=C=C(NC(N)O)N(C)O>>C=C/C(NC(N)O)=[N+](/C)[O-]  19.4 ± 0.7  -19.9 ± 0.7
C/C=C(/CCC)N=S>>C=C/C(CCC)=[NH+]/[S-]  30.9 ± 2.1  -12.8 ± 2.1
CC1(C(=O)O)BC1>>CC1(C(O)=[OH+])[BH-]=C1  33.0 ± 0.5  26.8 ± 0.5
O=C(CO)ON=S>>O=C(C=[OH+])ON[S-]  38.5 ± 0.6  22.9 ± 2.1
C=NC#CNN>>C=N/C=[C-]/[NH+]=N  53.5 ± 0.5  13.3 ± 0.5